Computed reactions, easiest found (gas phase, electronic energies; products apart; closed-shell steps only; from a machine-learned potential)

reactant: C=CC(SC)C(=O)C(=S)Cl
product: C=C/C=C(/O)C(=S)Cl.C=S
barrier: 41.9 ± 0.7 kcal/mol
reaction energy: 26.5 ± 0.7 kcal/mol

reactant: C=CC(SC)C(=O)C(=S)Cl
product: C/C=C/C(=O)C(=S)Cl.C=S
barrier: 42.1 ± 0.7 kcal/mol
reaction energy: 21.8 ± 0.7 kcal/mol

reactant: C=CC(SC)C(=O)C(=S)Cl
product: CSC1=CCSC(Cl)C1=O
barrier: 55.7 ± 0.7 kcal/mol
reaction energy: -21.9 ± 0.7 kcal/mol

reactant: C=CC(SC)C(=O)C(=S)Cl
product: C=C/C(SC)=C(/O)C(=S)Cl
barrier: 69.8 ± 0.7 kcal/mol
reaction energy: -0.2 ± 0.7 kcal/mol

* * *

reactant: CCN(S)C(CN)OC
product: CCN(S)/C=C/N.CO
barrier: 65.0 ± 0.6 kcal/mol
reaction energy: 17.4 ± 0.6 kcal/mol

reactant: CCN(S)C(CN)OC
product: CCN(S)[C-](C[NH3+])OC
barrier: 68.0 ± 0.6 kcal/mol
reaction energy: 64.2 ± 0.6 kcal/mol

reactant: CCN(S)C(CN)OC
product: CCN(C)S.NCC=O
barrier: 71.2 ± 0.6 kcal/mol
reaction energy: 7.8 ± 0.6 kcal/mol

reactant: CCN(S)C(CN)OC
product: CCOC.NC/C=N/S
barrier: 94.7 ± 0.6 kcal/mol
reaction energy: 15.9 ± 0.6 kcal/mol

* * *

reactant: CC(C)=C1OCS1
product: C=[S+]C([O-])=C(C)C
barrier: 41.8 ± 0.5 kcal/mol
reaction energy: 17.1 ± 2.1 kcal/mol

reactant: CC(C)=C1OCS1
product: C=S.CC(C)=C=O
barrier: 50.5 ± 0.5 kcal/mol
reaction energy: 15.9 ± 0.5 kcal/mol